Isomers, calculated energies in kJ/mol (electronic energies, gas phase; best shapes found; ±3 kJ/mol)

CCC/C=C/C(C)=N  0
CC/C=C\C=C(/C)N  10
C=C(N)/C=C/CCC  15
CCCC1CC(=N)C1  34
CCCC1C=C(N)C1  54
CCCCC1CC1=N  108

C=CC(=O)C(C)(C)[SiH]1CC1  0
C=C=C(O[SiH]1CC1)C(C)C  11
C=C=C(O)C(C)(C)[SiH2]C=C  69
C=C=C(O)C(C)(C)[SiH]1CC1  104

CC1=C(P)CCSC1=O  0
C[C@]12S[C@@]1(O)CC=C2P  70
C=C/C(P)=C(/C)C(=O)S  94
C=C/C(P)=C(/C)C(O)=S  102

SCSSC1OCNS1  0
SSCSC1OCNS1  3
SCSC1SNCOS1  55
S=CSNCOSCS  100